Computed reactions and barriers (gas phase, electronic energies; reactants and products apart; closed-shell steps only)

C=C/N=C1/N(N)C=[CH:2]C[CH2:1]1 → C=C[N-]C1=[CH:1]C[CH2:2]C=[N+]1N (hydrogen shift): broken C1–H3; formed C2–H3; ΔE = 36.1 ± 0.7 kcal/mol, barrier 61.7 ± 0.7 kcal/mol

NN1C=C[CH2:2]C/C1=N\C=[CH2:1] → N[N+]1=C(/N=C/[CH3:1])C[CH:2]=C[CH-]1 ([1,6] hydrogen shift): broken C2–H3; formed C1–H3; ΔE = 20.9 ± 0.7 kcal/mol, barrier 65.6 ± 2.1 kcal/mol


C[C@@H]1C(O)=[C:1]2[O:2][NH:3][C@H:4]12 → CC(C(O)=[C:1]=[O:2])[CH:4]=[NH:3] (rearrangement): broken C1–C4, O2–N3; ΔE = -87.0 ± 0.6 kcal/mol, barrier 10.2 ± 2.1 kcal/mol

C[C@H:1]1[C@H]2N[O:4][C:3]2=[C:2]1O → C[C@H:1]1[C@H]2N[O:4][C:2](O)=[C:3]21 (rearrangement): broken C1–C2, C3–O4; formed C1–C3, C2–O4; ΔE = -23.1 ± 0.6 kcal/mol, barrier 34.7 ± 0.6 kcal/mol


CC1=N[CH:1]([Cl:2])C1.C[BH-:3]1C[S+:4]1C → CC1=N[CH2:1]C1.C[B:3](C[S:4]C)[Cl:2] (exchange): broken C1–Cl2, B3–S4, B3–H5; formed C1–H5, Cl2–B3; ΔE = -32.6 ± 0.8 kcal/mol, barrier 48.1 ± 0.8 kcal/mol